Computed reactions, easiest found (electronic energies, gas phase; products apart, ions in contact; from a machine-learned potential, ±0.6 kcal/mol)

reaction, reaction energy, barrier (kcal/mol)
C#CC(=O)CC(=[NH2+])O>>C#CC1(O)CC(=[NH2+])O1,+17,24
C#CC(=O)CC(=[NH2+])O>>C#CC(=O)[NH2+]C(=C)O,+38,58
C#CC(=O)CC(=[NH2+])O>>C#CC(=O)CC([NH3+])=O,+16,58
C#CC(=O)CC(=[NH2+])O>>C#C/C(O)=C/C(=[NH2+])O,-3,60
C#CC(=O)CC(=[NH2+])O>>C#CC(=[OH+])CC(=N)O,+30,60
C#CC(=O)CC(=[NH2+])O>>C#C.[NH2+]=C(O)C=C=O,+24,68
O=C1OC=CCC1O>>O[C@]12OC=CC[C@H]1O2,+26,55
O=C1OC=CCC1O>>O=C=C(O)C/C=C\O,+39,78
O=C1OC=CCC1O>>O=C/C=C\C(O)C=O,+22,79
O=C1OC=CCC1O>>C=CC=O.O=C=CO,+60,80
O=C1OC=CCC1O>>OC1=C(O)OC=CC1,+20,84
O=C1OC=CCC1O>>C/C=C\OC(=O)C=O,+15,101
NC1(O)CCN=C(S)O1>>NC(=O)CC/N=C(\O)S,-11,20
NC1(O)CCN=C(S)O1>>N=C(O)CCNC(=O)S,-12,24
NC1(O)CCN=C(S)O1>>NC1(O)CCNC(=S)O1,-9,29
NC1(O)CCN=C(S)O1>>N.O=C1CCN=C(S)O1,+5,40